Isomers by computed energy, kcal/mol (gas phase, no zero-point energy; best shapes found; from a machine-learned potential, ±0.5 kcal/mol)

| isomer | energy |
|---|---|
| C#C/C=C(\C)C=C | 0.0 |
| C=C=CC(=C)C=C | 4.4 |
| C#CC1CC=C1C | 12.9 |

| isomer | energy |
|---|---|
| CC(O)(Cl)C=C=O | 0.0 |
| CC(Cl)=C=C(O)O | 21.2 |
| CC(O)(Cl)C#CO | 33.2 |
| C/C(O)=C(\Cl)[C]O | 34.6 |

| isomer | energy |
|---|---|
| C/C(=C/B(O)O)CO | 0.0 |
| C=C(C)C(O)B(O)O | 0.9 |
| C[C@]1(O)C[C@H]1B(O)O | 2.0 |
| CC1(CB(O)O)CO1 | 10.8 |

| isomer | energy |
|---|---|
| CC(CO)SC=O | 0.0 |
| C[C@H]1CO[C@@H](S)O1 | 8.8 |
| C[C@H]1CO[C@H](S)O1 | 8.9 |
| CC(O)COC=S | 9.4 |
| CC(CO)OC=S | 10.2 |
| CC1COSCO1 | 22.0 |